Lowest calculated barriers found (gas phase, electronic energies; from a machine-learned potential)

**CNC1COC1=C=O**

| product | reaction energy (kcal/mol) | barrier (kcal/mol) | kind |
|---|---|---|---|
| CNC1CC(=O)C1=O | -32.6 ± 0.6 | 43.1 ± 2.1 | [1,3] shift of a group |
| C/N=C/COC=C=O | -8.0 ± 0.6 | 46.0 ± 0.6 |  |
| CN1[C@@H]2CO[C@@]21C=O | +3.4 ± 0.6 | 67.3 ± 2.1 |  |

**NCC1=CN(O)C1**

| product | reaction energy (kcal/mol) | barrier (kcal/mol) | kind |
|---|---|---|---|
| C=C(/C=N/O)CN | -27.4 ± 0.5 | 18.9 ± 0.5 | ring opening |
| NCC1(O)C=NC1 | -40.3 ± 0.5 | 48.6 ± 0.5 | [1,3] shift of a group |
| NCC1C=[N+]([O-])C1 | -9.8 ± 0.5 | 66.4 ± 0.5 | [1,4] hydrogen shift |

**CC1C=C=C(Cl)CCS1**

| product | reaction energy (kcal/mol) | barrier (kcal/mol) | kind |
|---|---|---|---|
| C/C=C\C1=C(Cl)CCS1 | -26.8 ± 0.6 | 46.7 ± 2.1 | [1,3] shift of a group |
| C/C=C/C=C(\Cl)CC=S | -10.6 ± 0.6 | 48.7 ± 0.6 |  |
| C/C=C\C=C(/Cl)CC=S | -9.5 ± 0.6 | 51.3 ± 0.6 |  |
| C=CC=C=C(Cl)CCS | +5.5 ± 0.6 | 64.7 ± 2.1 |  |
| C=CC(Cl)=C=CC(C)S | +5.7 ± 0.6 | 77.3 ± 0.7 |  |